Loss of ketene: 5 computed examples (electronic energies, gas phase; products apart; closed-shell steps only; machine-learned potential)

(barrier, reaction energy; kJ/mol)
- C=C(O)C/C(C)=C\C → C=C=O.CC=C(C)C: 369 ± 2, 66 ± 1
- C#CO/C(=C/[SiH3])[SiH2]C → C=C=O.C[SiH]=C=C[SiH3]: 201 ± 2, 39 ± 2
- C#CO/C(=C/[SiH3])[SiH2]C → C=C=O.C[SiH2]C#C[SiH3]: 109 ± 2, -85 ± 2
- CC(=O)C1=NCN=C(Cl)C1F → C=C=O.FC1C=NCN=C1Cl: 365 ± 3, 128 ± 3
- CC(=O)Oc1c[nH]c(=O)nc1N → C=C=O.NC1=NC(=O)NCC1=O: 286 ± 4, 167 ± 4